Computed activation energies (gas phase, electronic energies; closed-shell steps only; from a machine-learned potential, ±3 kJ/mol)

**CO/C(Cl)=C(\C)C(O)Br**
→ Br.CO/C(Cl)=C(\C)C=O: Ea = 72 kJ/mol
→ CO[C@H](Cl)[C@@](C)(Br)C=O: Ea = 246 kJ/mol
→ CO[C@](Cl)(Br)[C@@H](C)C=O: Ea = 283 kJ/mol
→ CC(C)(C(=O)Cl)C(O)Br: Ea = 288 kJ/mol
→ CC(=C=O)C(O)Br.CCl: Ea = 309 kJ/mol
**BCC(C)(O)/C(C)=C\N**
→ CC(=O)C[BH2-]C(C)C=[NH2+]: Ea = 284 kJ/mol
→ BCC(C)=O.C/C=C\N: Ea = 289 kJ/mol
→ BCC(=O)/C(C)=C\N.C: Ea = 335 kJ/mol